Isomers, calculated energies in kJ/mol (gas phase, no zero-point energy; best shapes found; machine-learned potential, ±2 kJ/mol)

CC(=O)/N=C/OCO  0
CC(=O)/N=C\C(O)O  14
CC(O)/N=C\OC=O  23
C/C(O)=N/[C@H]1O[C@H]1O  67

---

C=C(N)C(ON)SNC=O  0
NO[C@@H]1S[C@@]1(N)C/N=C/O  11
C=C(N)[C@H](ON)S[C@@H]1NO1  243
C[C@]1(N)NO[C@@H]1S[C@@H]1NO1  256

---

CP(C)CC(=O)C#N  0
CP(C)[C@H]1O[C@H]1C#N  103
COC(C#N)/C=P/C  117

---

C=C(C(C)=O)C1(C)COC1  0
C=C(O)C(=C)C1(C)COC1  51
C=C=C(C)COCC(C)=O  53